[1,3] hydrogen shift, calculated barrier (gas phase, no zero-point energy; closed-shell steps only; ±0.02 eV)

barrier in eV
S=C1N[C@H]2N[C@]1(Cl)[SiH2]2 → SC1=N[C@H]2N[C@]1(Cl)[SiH2]2: 1.84
C=C(S)N(C)SCBr → CC(=S)N(C)SCBr: 1.89
C=CN/C(N)=C/C → C=C[N-]/C([NH3+])=C/C: 2.17
CC(C)=C(CO)NN → CC(C)/C(CO)=N/N: 2.59
CC/N=C(/CO)C(=O)Cl → CCN/C(=C/O)C(=O)Cl: 2.86
O=C(Cl)C1CC12COC2 → O/C(Cl)=C1\CC12COC2: 3.50